Computed activation energies (electronic energies, gas phase; relative to separate molecules; machine-learned potential, ±0.8 kcal/mol)

**C[SiH2][C@]1(Br)[SiH2][C@H]1C**

| product | barrier (kcal/mol) | kind |
|---|---|---|
| C/C=C(/[SiH2]C)[SiH2]Br | 39 |  |
| C/[SiH]=C(\Br)C(C)[SiH3] | 43 |  |
| C[SiH2]/C(Br)=C(/C)[SiH3] | 52 |  |
| C[SiH2][C@H]1[SiH2][C@@]1(C)Br | 59 |  |

**CC#CC1CS1.FC/C=N/C=S**

| product | barrier (kcal/mol) | kind |
|---|---|---|
| CC(=C=C1CS1)C(S)/N=C/CF | 27 | addition |
| CC#C[C@]1([C@@H](CF)/N=C\S)CS1 | 32 | addition |
| CC1([C-]2C3C[S+]23)SC=NC1CF | 35 |  |
| CC#C[C@H]1S[C@@H]1S/C=N\CCF | 45 | addition |
| CC1=C=CSCC(/N=C/CF)S1 | 52 |  |

**CS/C(F)=C/O.N=NC1(O)CN1**

| product | barrier (kcal/mol) | kind |
|---|---|---|
| CS[C@](F)(C=O)NN[C@@]1(O)CN1 | 24 | addition |
| CS[C@H](F)[C@@H](O)N1C[C@@]1(O)N=N | 64 | addition |